Computed reactions, easiest found (gas phase, no zero-point energy; products apart; from a machine-learned potential, ±3 kJ/mol)

CC(=O)/C=C(\CCl)CCS
1. C/C(O)=C/C(=C/Cl)CCS; barrier 128 kJ/mol; reaction energy 32 kJ/mol
2. C/C(O)=C/C(=C\Cl)CCS; barrier 148 kJ/mol; reaction energy 30 kJ/mol
3. C=C(CCl)CC(C)=O.C=S; barrier 178 kJ/mol; reaction energy 115 kJ/mol
4. C=C/C(=C/C(C)=O)CCl.S; barrier 311 kJ/mol; reaction energy 77 kJ/mol
5. C.O=C=C/C(=C/Cl)CCS; barrier 335 kJ/mol; reaction energy 100 kJ/mol